Easiest reactions found, calculated (gas phase, electronic energies; reactants and products apart; closed-shell steps only; from a machine-learned potential)

**CCC(=O)C([SiH3])P**

| product | barrier (kcal/mol) | reaction energy (kcal/mol) | kind |
|---|---|---|---|
| CC/C(=C/P)O[SiH3] | 28 ± 1 | -8 ± 1 | [1,3] shift of a group |
| CC[C@@]1(O)P[C@@H]1[SiH3] | 47 ± 1 | 11 ± 1 |  |
| CC/C(=C/[SiH3])OP | 52 ± 1 | 10 ± 1 | [1,3] shift of a group |
| CC/C(O)=C(/[SiH3])P | 57 ± 1 | 7 ± 1 | [1,3] hydrogen shift |
| CCC=O.[SiH2]=CP | 68 ± 1 | 48 ± 1 |  |
| CC[C@@H]1OP[C@@H]1[SiH3] | 80 ± 1 | 5 ± 1 |  |


**C/N=C1/CCN1.NO[C@@H]1C[C@@H]1Br**

| product | barrier (kcal/mol) | reaction energy (kcal/mol) | kind |
|---|---|---|---|
| C/N=C(/CCN)NO[C@@H]1C[C@@H]1Br | 50 ± 1 | -21 ± 1 |  |


**CC(N)C(=S)S.FC1=CONC1**

| product | barrier (kcal/mol) | reaction energy (kcal/mol) | kind |
|---|---|---|---|
| C[C@@H](N)C(=S)S[C@H]1ONC[C@@H]1F | 16 ± 1 | -28 ± 1 | addition |
| C[C@@H](N)C(=S)S[C@]1(F)CNOC1 | 45 ± 2 | -28 ± 1 | addition |
| C[C@@H](N)[C@@H](S)SN1CC(F)=CO1 | 51 ± 1 | -4 ± 1 | addition |


**O=S(=O)(O)CCCl**

| product | barrier (kcal/mol) | reaction energy (kcal/mol) | kind |
|---|---|---|---|
| C=CS(=O)(=O)O.Cl | 65 ± 1 | 20 ± 1 | loss of hydrogen chloride |
| O=S(O)(O)=CCCl | 68 ± 1 | 44 ± 1 | [1,3] hydrogen shift |
| O.O=S(=O)=CCCl | 68 ± 1 | 42 ± 1 | loss of water |
| CCCl.O=S(=O)=O | 71 ± 1 | 24 ± 1 |  |
| C=C.O=S(=O)(O)Cl | 91 ± 2 | 29 ± 1 | loss of ethylene |


**C#CC(=S)NC=C**

| product | barrier (kcal/mol) | reaction energy (kcal/mol) | kind |
|---|---|---|---|
| [S-]C1=C=CCC=[NH+]1 | 39 ± 1 | 35 ± 2 | ring closure (ring of 6) |
| C#C/C(S)=N\C=C | 40 ± 1 | 10 ± 1 | [1,3] hydrogen shift |
| C=C/N=C1\SC1=C | 75 ± 1 | 6 ± 1 |  |
| C#C.C=CN=C=S | 77 ± 1 | 17 ± 1 | loss of acetylene |
| C=CN1C(=C)C1=S | 98 ± 1 | 20 ± 1 |  |


**C/C=N/C(=N\C=O)C(=O)Cl**

| product | barrier (kcal/mol) | reaction energy (kcal/mol) | kind |
|---|---|---|---|
| CC1N=C(C(=O)Cl)N=CO1 | 11 ± 1 | -7 ± 1 | ring closure (ring of 6) |
| CC/N=C(\N=C=O)C(=O)Cl | 23 ± 1 | -18 ± 1 | [1,5] hydrogen shift |
| CC1N=C(C(=O)Cl)N1C=O | 42 ± 1 | 3 ± 1 | ring closure (ring of 4) |


**CCCS(=O)(=O)O**

| product | barrier (kcal/mol) | reaction energy (kcal/mol) | kind |
|---|---|---|---|
| CCC=S(=O)=O.O | 70 ± 1 | 42 ± 1 | loss of water |
| CCC.O=S(=O)=O | 71 ± 1 | 27 ± 1 |  |
| CCC=S(=O)(O)O | 71 ± 1 | 51 ± 1 | [1,3] hydrogen shift |
| C=C.C=S(=O)(O)O | 89 ± 1 | 76 ± 1 | loss of ethylene |
| O=S1(O)(O)CCC1 | 94 ± 1 | 56 ± 1 |  |


**O=C1OO[C@@]2(Br)[C@@H]1N2O**

| product | barrier (kcal/mol) | reaction energy (kcal/mol) | kind |
|---|---|---|---|
| O=C(Br)/C=N/O.O=C=O | 15 ± 1 | -106 ± 1 | loss of carbon dioxide |
| O=C(Br)/C=N\O.O=C=O | 21 ± 1 | -103 ± 1 | loss of carbon dioxide |


**N#CC1=C([SiH3])[C@@H]2N[C@]12F**

| product | barrier (kcal/mol) | reaction energy (kcal/mol) | kind |
|---|---|---|---|
| N#Cc1c([SiH3])c[nH]c1F | 27 ± 2 | -71 ± 1 | ring opening |
| N#CC1=C(F)C(=N)C1[SiH3] | 50 ± 2 | -32 ± 1 |  |
| N=C=C1C(=[SiH2])[C@@H]2N[C@]12F | 65 ± 1 | 31 ± 1 | [1,5] hydrogen shift |


**O=C(O)/C=C/C1CO1**

| product | barrier (kcal/mol) | reaction energy (kcal/mol) | kind |
|---|---|---|---|
| O=CC/C=C/C(=O)O | 50 ± 2 | -21 ± 1 |  |
| OC1=C[C@@H]([C@@H]2CO2)O1 | 60 ± 1 | 42 ± 1 | ring closure (ring of 4) |
| O=C(O)C=C=CCO | 74 ± 1 | 2 ± 1 |  |
| OC(O)=C=CC1CO1 | 77 ± 1 | 45 ± 1 | [1,3] hydrogen shift |
| OC(O)=C[C@H]1[C@H]2O[C@@H]12 | 83 ± 1 | 55 ± 1 |  |


**CP(C)/C=C/C(=O)O**

| product | barrier (kcal/mol) | reaction energy (kcal/mol) | kind |
|---|---|---|---|
| CP(C)C1C=C(O)O1 | 57 ± 1 | 42 ± 1 | ring closure (ring of 4) |
| CP1CC1C=C(O)O | 66 ± 1 | 27 ± 1 |  |
| CP(C)C(O)C=C=O | 70 ± 1 | 28 ± 1 | [1,3] shift of a group |
| C=CP(C)C.O=C=O | 70 ± 1 | -2 ± 1 | loss of carbon dioxide |
| CP(C)C=C=C(O)O | 77 ± 1 | 44 ± 1 | [1,3] hydrogen shift |


**FCCC(F)C=S**

| product | barrier (kcal/mol) | reaction energy (kcal/mol) | kind |
|---|---|---|---|
| FCC/C(F)=C\S | 60 ± 1 | -1 ± 1 | [1,3] hydrogen shift |
| F[C@@H]1CCS[C@@H]1F | 61 ± 1 | -19 ± 1 |  |
| F.FC/C=C\C=S | 62 ± 1 | 11 ± 1 | loss of hydrogen fluoride |
| F.FC/C=C/C=S | 63 ± 1 | 8 ± 1 | loss of hydrogen fluoride |
| C=CC(F)C=S.F | 64 ± 1 | 14 ± 1 | loss of hydrogen fluoride |
| F.FCCC=C=S | 72 ± 1 | 12 ± 1 | loss of hydrogen fluoride |